Isomers by computed energy, kcal/mol (gas phase, no zero-point energy; best shapes found; from a machine-learned potential)

OC1=CC(F)=C(S)CC1 < CC1(O)C=C(F)C(=S)C1 < C=C(O)/C=C(/F)C(=C)S
0.0, 2.0 ± 0.6, 25.7 ± 0.6

C=C(C)/N=C(\NCCC)OC < CCCN1C[C@H](C)N[C@@]12CO2 < CCCNC1(N=C(C)C)CO1 < C=C(C)NC1(NCCC)CO1
0.0, 14.6 ± 0.8, 18.3 ± 0.8, 22.9 ± 0.8

O=C=C1CC=CC1=S < O=C=C1C=CC=C1S < O=CC1=CC=CC1=S < O=C1SC2=CCC=C12 < O=C1SC2=CC=CC12
0.0, 2.5 ± 0.6, 7.5 ± 0.6, 9.4 ± 0.6, 12.5 ± 0.6

CC(=S)/N=C\C/C=[NH+]/[O-] < CC(=S)N[C@H]1C[C@H]1N=O < C/C(S)=N/[C@H]1C[C@H]1N=O < CC(=S)/N=C1\CC1NO < CC(=S)/N=C\C[C]NO < C/C([S-])=N/CCC=[N+]=O
0.0, 4.4 ± 0.6, 14.1 ± 0.6, 22.4 ± 0.6, 28.1 ± 0.6, 31.2 ± 2.1